Reactions found by calculation (gas phase, no zero-point energy; products apart; closed-shell steps only)

CC(CCCN)([NH2:1])[SH:2] → CC(CCCN)([NH3+:1])[S-:2] ([1,3] hydrogen shift): broken S2-H3; formed N1-H3; barrier 31.0 ± 0.6 kcal/mol, ΔE 20.8 ± 0.6 kcal/mol

C[C:1](CCCN)([NH2:2])[SH:3] → C[C:1](CCCN)=[NH:2].[SH2:3] (loss of hydrogen sulfide): broken C1-S3, N2-H4; formed S3-H4; barrier 37.5 ± 0.6 kcal/mol, ΔE 14.8 ± 0.6 kcal/mol

CC(N)(S)C[CH2:1][CH2:2][NH2:3] → CC(N)(S)C[CH:1]=[CH2:2].[NH3:3] (loss of ammonia): broken C1-H4, C2-N3; formed N3-H4; barrier 73.2 ± 0.6 kcal/mol, ΔE 13.0 ± 0.6 kcal/mol

C[C:1](N)([SH:2])[CH2:3]CCN → C[C:1](N)=[S:2].NCC[CH3:3] (fragmentation): broken C1-C3, S2-H4; formed C3-H4; barrier 73.5 ± 0.6 kcal/mol, ΔE 4.7 ± 0.6 kcal/mol

NCCC[C:2](N)([CH3:1])[SH:3] → NCCC[C:2](N)=[S:3].[CH4:1] (loss of methane): broken C1-C2, S3-H4; formed C1-H4; barrier 75.2 ± 0.6 kcal/mol, ΔE 1.5 ± 0.6 kcal/mol

* * *

C#CC[CH:1]1[CH2:2][C:3](=N)[CH2:4]1 → C#CC[CH:1]=[CH2:4].N=[C:3]=[CH2:2] (retro-[2+2] cycloaddition): broken C1-C2, C3-C4; barrier 63.7 ± 0.6 kcal/mol, ΔE 30.1 ± 0.6 kcal/mol

C#CCC1CC(=[NH:1])[CH2:2]1 → C#CCC1CC([NH2:1])=[CH:2]1 ([1,3] hydrogen shift): broken C2-H3; formed N1-H3; barrier 82.1 ± 0.6 kcal/mol, ΔE 4.3 ± 0.6 kcal/mol

C#CCC1C[C:1](=[NH:2])[CH2:3]1 → C#CCC(C[C:1]#[N:2])[CH3:3] (rearrangement): broken C1-C3, N2-H4; formed C3-H4; barrier 82.5 ± 0.6 kcal/mol, ΔE -23.6 ± 0.6 kcal/mol

* * *

CC([SH:1])=[C:2]=C=C1C=CC[SiH2]1 → CC(=[S:1])[CH:2]=C=C1C=CC[SiH2]1 ([1,3] hydrogen shift): broken S1-H3; formed C2-H3; barrier 43.6 ± 0.7 kcal/mol, ΔE -12.3 ± 0.7 kcal/mol

CC(S)=C=C=C1C=[CH:1]C[SiH2:2]1 → CC(=[SH+])C#CC1=C[CH2:1]C[SiH-:2]1 (hydrogen shift): broken Si2-H3; formed C1-H3; barrier 68.0 ± 2.1 kcal/mol, ΔE 39.3 ± 2.2 kcal/mol

* * *

N#CC(=[O:1])[C:2]1([CH:3]=O)CCCC1 → N#CC([OH:1])=[C:2]1CCCC1.[O+]#[C-:3] (loss of carbon monoxide): broken C2-C3, C3-H4; formed O1-H4; barrier 39.3 ± 0.8 kcal/mol, ΔE 2.2 ± 0.8 kcal/mol

N#CC(=O)[C:1]1(C=[O:2])CC[CH2:4][CH2:3]1 → N#CC(=O)/[C:1](=C/[OH:2])CC[CH:4]=[CH2:3] (rearrangement): broken C1-C3, C4-H5; formed O2-H5; barrier 61.9 ± 0.8 kcal/mol, ΔE 16.6 ± 0.8 kcal/mol

N#C[C:1](=O)[C:2]1(C=O)CCC[CH2:3]1 → N#C[CH:1]=O.O=C[C:2]1=[CH:3]CCC1 (fragmentation): broken C1-C2, C3-H4; formed C1-H4; barrier 74.9 ± 0.8 kcal/mol, ΔE 25.5 ± 0.8 kcal/mol

O=C(C#[N:1])C1([CH:2]=O)CCCC1 → O=[C:2]1C2(CCCC2)C([O-])=C=[NH+:1]1 (rearrangement): broken C2-H3; formed N1-C2, N1-H3; barrier 76.5 ± 0.9 kcal/mol, ΔE 20.7 ± 0.8 kcal/mol

O=CC1(C(=O)C#[N:1])CCC[CH2:2]1 → O=C[C@@]12CCC[C@@H:2]1[NH+:1]=C=C2[O-] (rearrangement): broken C2-H3; formed N1-C2, N1-H3; barrier 79.8 ± 0.8 kcal/mol, ΔE 28.1 ± 0.8 kcal/mol

O=CC1(C(=O)[C:2]#[N:1])CC[CH2:3]C1 → O=C[C@]12CC[C@H:3](C1)[C:2](=[NH:1])C2=O (rearrangement): broken C3-H4; formed N1-H4, C2-C3; barrier 94.5 ± 0.8 kcal/mol, ΔE -2.6 ± 0.8 kcal/mol